Computed reactions, easiest found (gas phase, electronic energies; products apart; closed-shell steps only)

reaction, reaction energy, barrier (kJ/mol)
C=C(OC)/C(F)=C(\C)F>>COC1=C(F)C(C)(F)C1  +10 ± 3  168 ± 3
C=C(OC)/C(F)=C(\C)F>>C=C(F)/C(F)=C(\C)OC  +15 ± 3  179 ± 3
C=C(OC)/C(F)=C(\C)F>>C=C=C(F)C(=C)OC.F  +114 ± 3  323 ± 3
C=C=C(OC)N(C)C1NO1>>C=C(OC=N)/C(=N/C)OC  -278 ± 3  130 ± 3
C=C=C(OC)N(C)C1NO1>>C=C=C(OC)N(C)C(N)=O  -321 ± 3  196 ± 9
C=C=C(OC)N(C)C1NO1>>C/N=C1/NO1.CC#COC  +117 ± 3  271 ± 3
CN(C)CC(C)(N)CO>>C/C(=C/N(C)C)CO.N  +71 ± 3  297 ± 3
CN(C)CC(C)(N)CO>>CC(=N)CN(C)C.CO  +78 ± 3  346 ± 9
CN(C)CC(C)(N)CO>>C.CN(C)CC(=N)CO  +48 ± 3  357 ± 9
CN(C)CC(C)(N)CO>>C=O.CC(N)CN(C)C  +86 ± 3  404 ± 3
CN(C)CC(C)(N)CO>>C.CN(C)/C=C(/N)CO  +76 ± 3  448 ± 3
CS/C(=C\CO)CS>>CSC1(CCO)CS1  -19 ± 2  185 ± 2
CS/C(=C\CO)CS>>C.O/C=C\C(=S)CS  -7 ± 2  277 ± 2
CS/C(=C\CO)CS>>C=C(/C=C/O)SC.S  +58 ± 2  288 ± 2
CS/C(=C\CO)CS>>C=C=C(CS)SC.O  +91 ± 2  319 ± 2
CS/C(=C\CO)CS>>C=C/C(=C/S)SC.O  +23 ± 2  330 ± 2
CS/C(=C\CO)CS>>C=S.CS/C=C\CO  +118 ± 2  354 ± 2
CS/C(=C\CO)CS>>C=C(CS)SC.C=O  +77 ± 2  395 ± 2